Isomers, calculated energies in kJ/mol (gas phase, no zero-point energy; best shapes found)

isomer,energy
NC1=CCSC1=O,0
N=C1CCSC1=O,26 ± 2
CCSC(=O)C#N,67 ± 2
C=CC(=N)C(=O)S,110 ± 2
N=C(C=O)CC=S,156 ± 2
NC1=C([O-])[S+]=CC1,194 ± 9

isomer,energy
C=C(CN)C(N)CCl,0
N[C@@H](CCl)[C@@H]1C[C@@H]1N,21 ± 2
C[C@@]1(CN)N[C@H]1CCl,26 ± 2
C[C@@]1(CN)N[C@@H]1CCl,30 ± 2

isomer,energy
C=C1CC=C[C@@H](N)[C@]1(O)Cl,0
C[C@@]12CC=C[C@@H](N1)[C@]2(O)Cl,56 ± 3
C[C@@]12CC[C@@H]3[C@@H](N31)[C@]2(O)Cl,77 ± 3
C[C@@]12CC=C[C@@H]([NH2+]1)[C@]2([O-])Cl,142 ± 3

isomer,energy
C=CC1=NCCC1,0
C=CCC1=NCC1,114 ± 2
C1=C2CCCN2C1,130 ± 2
C#CCCCN=C,166 ± 2

isomer,energy
C=CC1=C(N)C(C)(C#N)N=C1,0
C=CC1=CN=C(C)C1(N)C#N,37 ± 3
C=CC1(C#N)C=NC(C)=C1N,37 ± 3
C/C=C1/C=N[C@@]2(C)N[C@@]12C#N,67 ± 3
C[C@@]12CC=C(C=N1)[C@]2(N)C#N,354 ± 9

isomer,energy
O=C1CN2CNCC12,0
O=CCN1C=CNC1,17 ± 2
C=NCNCC=C=O,57 ± 2
OC1=CN2CNCC12,65 ± 2
O[C@@]12CN3CN1C[C@H]32,162 ± 2

isomer,energy
C=C=C/C=C(/N)CCl,0
C#CC(C)C(=N)CCl,8 ± 2
C=C=CC/C(N)=C/Cl,9 ± 2
C=C(N)CC=C=CCl,19 ± 2
C=C=CC/C(N)=C\Cl,21 ± 2
C#C[C@@H]1C[C@]1(N)CCl,48 ± 2

isomer,energy
CC[C@@]1(CCl)S[C@@H]1C,0
C/C=C(/CCl)C(C)S,30 ± 2
C=CC(S)(CC)CCl,41 ± 2

isomer,energy
C/C(=N\N)C(O)P,0
CC(=O)C=[PH2]NN,17 ± 2
CC(O)(C=P)NN,35 ± 2
C[C@@]1(NN)O[C@@H]1P,87 ± 2

isomer,energy
[O+]#CN(CC1CC1)[B-](F)(F)F,0
O=C/[N+](=C\C1CC1)[B-](F)(F)F,7 ± 3
C=CC1C[N+]1(C=O)[B-](F)(F)F,47 ± 3
C=CCC[O+]=C=N[B-](F)(F)F,85 ± 3
OC1=[N+]([B-](F)(F)F)C1C1CC1,143 ± 3